Computed reactions, easiest found (electronic energies, gas phase; reactants and products apart)

Reactions of C1=COC=CN=1.N=C=NO
- N=C=[N+]([O-])C1=COC=CN1: ΔE = -32.8 ± 0.8 kcal/mol, activation energy 0.4 ± 0.8 kcal/mol
- O/N=C1/NC2=NC=COC21: ΔE = -67.7 ± 0.8 kcal/mol, activation energy 8.2 ± 0.7 kcal/mol
- O[N+]#CNC1=COC=C[N-]1: ΔE = -29.9 ± 2.2 kcal/mol, activation energy 9.3 ± 2.2 kcal/mol

Reactions of N[C@H](Cl)[C@]1(C=O)CS1
- Cl.N=CC1(C=O)CS1: ΔE = 18.0 ± 0.6 kcal/mol, activation energy 28.4 ± 0.6 kcal/mol
- N=CCl.O/C=C1/CS1: ΔE = 40.0 ± 0.6 kcal/mol, activation energy 57.4 ± 0.6 kcal/mol
- N/C=C(\C=O)CSCl: ΔE = -2.5 ± 0.6 kcal/mol, activation energy 58.4 ± 2.1 kcal/mol
- C=C(SC=O)C(N)Cl: ΔE = 1.8 ± 0.6 kcal/mol, activation energy 60.0 ± 0.6 kcal/mol